Isomers by computed energy, kcal/mol (gas phase, electronic energies; best shapes found; ±0.7 kcal/mol)

| isomer | energy |
|---|---|
| C=CC(F)CCOC(C)=O | 0.0 |
| C=C1[C@@H](F)CCO[C@@]1(C)O | 4.5 |
| CC1(O)OCCC=C1CF | 6.7 |
| C/C(O)=C(/C)C(F)CC=O | 10.1 |
| C=C(C(C)=O)C(F)CCO | 11.5 |
| C=CC(F)C(=C)C(C)(O)O | 17.9 |
| C=C(O)C(=C)C(F)CCO | 21.9 |